Isomers, calculated energies in kJ/mol (gas phase, no zero-point energy; best shapes found; ±3 kJ/mol)

isomer,energy
CSC(=O)CCC(N)=O,0
CSC1(O)CCC(=O)N1,25
CSC(=O)CCC(=N)O,52
CSC1(O)CCC(=N)O1,84
CS/C(O)=C\CC(N)=O,90
CSC1(O)CC=C(N)O1,127

isomer,energy
C=CC(CC)C/C(N)=N/CC,0
C=CC(CC)CC(=N)NCC,2
C=C[C@H]1CC[C@](N)(NCC)C1,4

isomer,energy
N#CCC(=O)CCC(=O)C#N,0
N#C/C=C1\CCC(O)(C#N)O1,4
N#CCC1=CCC(O)(C#N)O1,25
N#CC(=O)CCC(=O)C=C=N,82
N#CC1(O)CCC(=O)C=C=N1,130

isomer,energy
COCC(=O)CCC(=O)Br,0
CO/C=C1/CCC(O)(Br)O1,56
COCC1(O)CC=C(Br)O1,67
COCC(=O)C/C=C(/O)Br,90

isomer,energy
CC#CC(=O)CCC(=O)C(C)=O,0
C=C(O)C(=O)CCC(=O)C#CC,41
C=C=C=C(O)CCC(=O)C(C)=O,86
CC(=O)C12CCC(=C=C(C)O1)O2,174

isomer,energy
CCC(=O)CCC(=O)Cl,0
CC/C(O)=C/CC(=O)Cl,46
C/C=C1/CCC(O)(Cl)O1,52
C/C=C1\CCC(O)(Cl)O1,54
CCC1=CCC(O)(Cl)O1,55
CCC(=O)C/C=C(\O)Cl,72
CCC1(O)CC=C(Cl)O1,74